Computed reactant, transition state and product (gas phase, electronic energies; ±0.03 eV)

C=C1COC(F)/C1=C/N → CC1=C(C=N)C(F)OC1 ([1,5] hydrogen shift)

Reactant (Å):
C -1.342 -0.636 1.333
C -0.679 -0.546 0.172
C -1.052 -1.307 -1.077
O 0.155 -1.364 -1.844
C 0.903 -0.238 -1.569
F 0.588 0.769 -2.489
C 0.518 0.197 -0.187
C 1.178 1.167 0.469
N 0.868 1.661 1.714
H -2.212 -1.273 1.416
H -1.027 -0.132 2.234
H -1.370 -2.327 -0.882
H -1.826 -0.784 -1.643
H 1.954 -0.463 -1.734
H 2.059 1.602 0.014
H -0.089 1.556 2.006
H 1.252 2.563 1.930

Transition state (Å), 1.22 eV above it:
C -1.178 -0.254 1.405
C -0.458 -0.553 0.225
C -0.944 -1.331 -0.961
O 0.155 -1.347 -1.875
C 1.078 -0.375 -1.535
F 0.956 0.725 -2.389
C 0.737 0.042 -0.139
C 1.097 1.268 0.438
N 0.530 1.652 1.564
H -2.227 -0.532 1.419
H -0.669 -0.472 2.340
H -1.186 -2.363 -0.717
H -1.820 -0.858 -1.413
H 2.078 -0.760 -1.717
H 1.725 1.947 -0.130
H -0.612 1.011 1.607
H 0.618 2.647 1.734

Product (Å), at -0.11 eV:
C -1.397 -0.197 1.365
C -0.552 -0.379 0.155
C -0.893 -1.375 -0.906
O 0.187 -1.328 -1.835
C 0.976 -0.227 -1.568
F 0.735 0.780 -2.506
C 0.565 0.264 -0.214
C 1.259 1.357 0.458
N 1.001 1.676 1.669
H -2.402 -0.580 1.196
H -0.964 -0.736 2.208
H -0.966 -2.393 -0.518
H -1.836 -1.123 -1.399
H 2.022 -0.492 -1.703
H 2.005 1.883 -0.142
H -1.438 0.849 1.654
H 1.576 2.465 1.950

Changing bonds at start, saddle and product (Å; atoms numbered as listed): N9–H16 1.01, 1.31, 2.57; C1–H16 2.61, 1.40, 1.09